Lowest calculated barriers found (gas phase, no zero-point energy; reactants and products apart; ±2 kJ/mol)

COC(=O)CS.NO

| product | barrier (kJ/mol) | reaction energy (kJ/mol) | kind |
|---|---|---|---|
| COC(O)(CS)NO | 154 | -12 | addition |
| COC(O)(CS)ON | 167 | -2 | addition |
| COC(=O)ON.CS | 337 | -15 |  |

C/C=C(\C#N)NC

| product | barrier (kJ/mol) | reaction energy (kJ/mol) | kind |
|---|---|---|---|
| C=[NH+][C-](C#N)CC | 213 | 91 | [1,4] hydrogen shift |
| C=CC(=C=N)NC | 270 | 132 | [1,5] hydrogen shift |
| CC/C(C#N)=N/C | 275 | -8 | [1,3] hydrogen shift |
| CC=C=NC.[C-]#[NH+] | 295 | 209 |  |
| C/C=C1\C(=N)N1C | 405 | 185 |  |

CON/C=C\OCl

| product | barrier (kJ/mol) | reaction energy (kJ/mol) | kind |
|---|---|---|---|
| CO/N=C/C=O.Cl | 6 | -203 | loss of hydrogen chloride |